Lowest calculated barriers found (gas phase, electronic energies; products apart; closed-shell steps only)

{
  "reactant": "PC1OC/C1=C\\S",
  "reactions_kj_mol": [
    {
      "product": "OC/C(C=P)=C\\S",
      "barrier": 195,
      "reaction_energy": -64,
      "error": 2
    },
    {
      "product": "C=C(C=[SH+])C([O-])P",
      "barrier": 205,
      "reaction_energy": 159,
      "error": 9,
      "type": "ring opening"
    }
  ]
}

{
  "reactant": "C/N=C/C(C)=C\\N",
  "reactions_kj_mol": [
    {
      "product": "CN/C=C(/C)C=N",
      "barrier": 43,
      "reaction_energy": 8,
      "error": 2,
      "type": "[1,5] hydrogen shift"
    }
  ]
}

{
  "reactant": "NC1CCNN1C(=O)F",
  "reactions_kj_mol": [
    {
      "product": "N=CCCN/N=C(\\O)F",
      "barrier": 180,
      "reaction_energy": 99,
      "error": 3
    },
    {
      "product": "N=CCCNNC(=O)F",
      "barrier": 238,
      "reaction_energy": 39,
      "error": 3
    },
    {
      "product": "CCNN(C=N)C(=O)F",
      "barrier": 432,
      "reaction_energy": 33,
      "error": 3
    }
  ]
}

{
  "reactant": "CCO[C@@]1(N)[C@@H](NO)[C@@]1(C)O",
  "reactions_kj_mol": [
    {
      "product": "CCOC(N)(C=N)C(C)=O.O",
      "barrier": 130,
      "reaction_energy": -183,
      "error": 3,
      "type": "loss of water"
    },
    {
      "product": "CCO[C@@]1(N)C(=N)[C@@]1(C)O.O",
      "barrier": 314,
      "reaction_energy": -37,
      "error": 3,
      "type": "loss of water"
    }
  ]
}

{
  "reactant": "COC1(N)CCC(C)=C1Br",
  "reactions_kj_mol": [
    {
      "product": "CC1=C(Br)C(=N)CC1.CO",
      "barrier": 203,
      "reaction_energy": 45,
      "error": 3,
      "type": "loss of methanol"
    },
    {
      "product": "COC(=N)CC/C(C)=C/Br",
      "barrier": 295,
      "reaction_energy": 26,
      "error": 3
    },
    {
      "product": "C=C1CCC(OC)=C1Br.N",
      "barrier": 312,
      "reaction_energy": 81,
      "error": 3,
      "type": "loss of ammonia"
    },
    {
      "product": "CO[C@@]12CC[C@@H](C)[C@]1(Br)N2",
      "barrier": 367,
      "reaction_energy": 74,
      "error": 3
    }
  ]
}

{
  "reactant": "C=C(S)C1(O)CN=C1C",
  "reactions_kj_mol": [
    {
      "product": "C=C1S[C@@]2(C)NC[C@@]12O",
      "barrier": 121,
      "reaction_energy": -12,
      "error": 3
    },
    {
      "product": "C=N/C(C)=C(\\O)C(=C)S",
      "barrier": 176,
      "reaction_energy": -38,
      "error": 3,
      "type": "ring opening"
    },
    {
      "product": "CC1=NCC(O)=C(S)C1",
      "barrier": 203,
      "reaction_energy": -140,
      "error": 9,
      "type": "[1,3] shift of a group"
    },
    {
      "product": "C=C(S)C(=O)C/N=C/C",
      "barrier": 214,
      "reaction_energy": -61,
      "error": 9
    },
    {
      "product": "CC(=S)C1(O)CN=C1C",
      "barrier": 229,
      "reaction_energy": -33,
      "error": 3,
      "type": "[1,3] hydrogen shift"
    },
    {
      "product": "C=C(S)[C@@]12CN[C@]1(C)O2",
      "barrier": 290,
      "reaction_energy": 62,
      "error": 3
    },
    {
      "product": "C=C(S)C(=O)/C(C)=N\\C",
      "barrier": 304,
      "reaction_energy": -62,
      "error": 3
    }
  ]
}

{
  "reactant": "FC1(F)OC2=C=CC(C=N2)O1",
  "reactions_kj_mol": [
    {
      "product": "O=C(F)F.O=C=C1C=CC=N1",
      "barrier": 130,
      "reaction_energy": -302,
      "error": 9
    },
    {
      "product": "C#CC1=NC=COC(F)(F)O1",
      "barrier": 146,
      "reaction_energy": -170,
      "error": 4,
      "type": "ring opening"
    },
    {
      "product": "C#N.FC1(F)OC#CC=CO1",
      "barrier": 170,
      "reaction_energy": 42,
      "error": 3,
      "type": "retro-[4+2] cycloaddition"
    },
    {
      "product": "FC1(F)OC2=N[C@@H]3C2=C[C@@H]3O1",
      "barrier": 227,
      "reaction_energy": 178,
      "error": 3,
      "type": "ring closure (ring of 4)"
    },
    {
      "product": "FC1(F)OC2=NCC(C#C2)O1",
      "barrier": 341,
      "reaction_energy": 161,
      "error": 3,
      "type": "[1,5] hydrogen shift"
    }
  ]
}

{
  "reactant": "C=CC(CC)(SC)C(=C)O",
  "reactions_kj_mol": [
    {
      "product": "C=C/C(CC)=C(\\C)O.C=S",
      "barrier": 184,
      "reaction_energy": 94,
      "error": 3
    },
    {
      "product": "C/C=C(/CC)SC.C=C=O",
      "barrier": 190,
      "reaction_energy": 59,
      "error": 3,
      "type": "loss of ketene"
    },
    {
      "product": "C/C=C(\\CC)SC.C=C=O",
      "barrier": 200,
      "reaction_energy": 63,
      "error": 3,
      "type": "loss of ketene"
    },
    {
      "product": "CC[C@@]1(SC)[C@@H]2CC[C@@]21O",
      "barrier": 245,
      "reaction_energy": 56,
      "error": 3
    },
    {
      "product": "C#CO.C/C=C(/CC)SC",
      "barrier": 355,
      "reaction_energy": 200,
      "error": 3
    }
  ]
}